Partners for O=CC1CO1: lowest computed barriers found (electronic energies, gas phase; relative to the pair in contact; products in contact; from a machine-learned potential)

| partner | products | barrier (kJ/mol) | reaction energy (kJ/mol) |
|---|---|---|---|
| cyanomethanide | N#CCCC([O-])C=O | 43 ± 2 | -187 ± 2 |
| acetylium | CC=O.O=CC1C=[O+]1 | 221 ± 2 | +174 ± 1 |
| methoxide | CO.O=CC1[CH-]O1 | 14 ± 1 | +8 ± 1 |
| cyanide | N#CC(C=O)C[O-] | 55 ± 2 | -89 ± 2 |
| fluoride | [O-][C@@H](F)[C@@H]1CO1 | 9 ± 2 | -7 ± 2 |